Calculated start, saddle point and product (electronic energies, gas phase; ±3 kJ/mol)

CC(=O)CC1=CC1.C[S-] → CSC1C[C-]1CC(C)=O (addition)

Reactant (Å):
C 1.036 -0.908 0.653
C 1.280 -0.611 -0.583
C 1.865 -1.913 -0.127
C 1.134 0.306 -1.731
C 0.425 1.614 -1.405
C -0.783 1.544 -0.528
O 0.838 2.654 -1.882
H 0.561 -0.640 1.601
H 2.935 -1.990 0.064
H 1.410 -2.852 -0.440
H 2.101 0.548 -2.172
H 0.547 -0.192 -2.512
H -1.343 2.472 -0.604
H -1.407 0.692 -0.800
H -0.506 1.382 0.525
C -2.232 -0.473 1.938
S -1.060 0.436 2.997
H -2.963 0.200 1.478
H -2.788 -1.221 2.507
H -1.717 -0.999 1.125

Transition state (Å), 44 kJ/mol above it:
C 1.038 -0.359 1.119
C 0.812 -0.473 -0.208
C 1.413 -1.657 0.458
C 0.988 0.338 -1.440
C 0.358 1.710 -1.304
C -0.973 1.771 -0.610
O 0.898 2.708 -1.746
H 1.613 0.269 1.779
H 2.479 -1.892 0.347
H 0.801 -2.538 0.669
H 2.036 0.493 -1.723
H 0.497 -0.134 -2.302
H -1.383 2.776 -0.687
H -1.653 1.039 -1.047
H -0.857 1.476 0.439
C -1.835 -1.152 1.190
S -0.821 -0.463 2.496
H -2.734 -0.558 1.015
H -2.127 -2.182 1.395
H -1.217 -1.124 0.266

Product (Å), at +11 kJ/mol:
C 0.728 -0.484 1.054
C 0.386 -0.619 -0.378
C 1.260 -1.656 0.282
C 1.109 0.364 -1.258
C 0.476 1.739 -1.335
C -0.925 1.888 -0.805
O 1.069 2.694 -1.811
H 1.465 0.247 1.392
H 2.343 -1.657 0.118
H 0.854 -2.643 0.489
H 2.164 0.544 -0.963
H 1.157 0.006 -2.295
H -1.277 2.903 -0.973
H -1.570 1.150 -1.279
H -0.932 1.636 0.257
C -1.920 -1.273 1.460
S -0.525 -0.620 2.393
H -2.795 -0.639 1.591
H -2.157 -2.293 1.758
H -1.580 -1.237 0.410

Changing bonds at start, saddle and product (Å; atoms numbered as listed): C1–S17 3.42, 2.32, 1.84


Clc1ccc(C2=CC2)cc1.[NH4+] → Clc1ccc([C+]2CC2)cc1.N (hydrogen transfer between molecules)

Reactant (Å):
C -1.425 1.076 1.964
C -0.721 0.153 1.360
C -1.925 -0.340 2.114
C 0.392 -0.233 0.526
C 0.465 -1.533 0.017
C 1.485 -1.893 -0.854
C 2.438 -0.947 -1.217
Cl 3.699 -1.382 -2.297
C 2.392 0.352 -0.708
C 1.371 0.703 0.161
H -1.544 2.091 2.298
H -2.817 -0.651 1.580
H -1.765 -0.852 3.056
H -0.275 -2.262 0.317
H 1.552 -2.897 -1.246
H 3.157 1.061 -0.984
H 1.342 1.701 0.582
N -1.510 1.176 -1.389
H -1.560 1.144 -0.352
H -0.993 2.004 -1.678
H -2.442 1.190 -1.798
H -0.999 0.347 -1.692

Transition state (Å), 43 kJ/mol above it:
C -1.361 0.981 1.488
C -0.581 -0.050 1.064
C -1.850 -0.454 1.696
C 0.565 -0.470 0.370
C 0.722 -1.821 0.008
C 1.800 -2.210 -0.761
C 2.721 -1.244 -1.174
Cl 4.036 -1.714 -2.156
C 2.595 0.101 -0.811
C 1.522 0.483 -0.036
H -1.212 1.818 2.153
H -2.677 -0.808 1.094
H -1.763 -0.917 2.672
H -0.015 -2.545 0.328
H 1.937 -3.239 -1.056
H 3.333 0.816 -1.143
H 1.404 1.516 0.264
N -2.194 1.973 -0.897
H -1.792 1.446 0.296
H -1.746 2.871 -1.049
H -3.197 2.112 -0.931
H -1.931 1.359 -1.661

Product (Å), at -6 kJ/mol:
C -1.182 0.977 1.333
C -0.421 -0.123 0.800
C -1.654 -0.477 1.472
C 0.729 -0.557 0.194
C 0.941 -1.946 -0.028
C 2.095 -2.378 -0.627
C 3.055 -1.426 -1.012
Cl 4.483 -1.959 -1.747
C 2.872 -0.047 -0.809
C 1.717 0.385 -0.211
H -0.778 1.503 2.190
H -2.499 -0.767 0.861
H -1.567 -0.991 2.420
H 0.181 -2.649 0.282
H 2.286 -3.425 -0.805
H 3.640 0.643 -1.126
H 1.541 1.437 -0.039
N -3.149 2.410 -0.832
H -1.748 1.578 0.614
H -2.915 3.389 -0.948
H -4.087 2.396 -0.451
H -3.224 2.032 -1.769

Changing bonds at start, saddle and product (Å; atoms numbered as listed): N18–H19 1.04, 1.37, 2.18; C1–H19 2.32, 1.35, 1.09